Lowest calculated barriers found (gas phase, electronic energies; products apart; closed-shell steps only; ±3 kJ/mol)

reactant: CC(C(=O)O)c1ccc(C(F)(F)F)cc1
product: CCc1ccc(C(F)(F)F)cc1.O=C=O
barrier: 321 kJ/mol
reaction energy: -22 kJ/mol

reactant: CC(C(=O)O)[Si](C)(C)C
product: CC(=C(O)O)[Si](C)(C)C
barrier: 288 kJ/mol
reaction energy: +102 kJ/mol

reactant: CC(C(=O)O)[Si](C)(C)C
product: CC[Si](C)(C)C.O=C=O
barrier: 292 kJ/mol
reaction energy: -6 kJ/mol

reactant: CC(C(=O)O)[Si](C)(C)C
product: CC(=C=O)[Si](C)(C)C.O
barrier: 310 kJ/mol
reaction energy: +128 kJ/mol

reactant: CC(C(=O)O)[Si](C)(C)C
product: C=CC(=O)O.C[SiH](C)C
barrier: 331 kJ/mol
reaction energy: +144 kJ/mol

reactant: CC(C(=O)O)[Si](C)(C)C
product: C.CC(C(=O)O)=[Si](C)C
barrier: 343 kJ/mol
reaction energy: +189 kJ/mol

reactant: CC(C(=O)O)[Si](C)(C)C
product: C[Si](C)(C)C1CC1(O)O
barrier: 377 kJ/mol
reaction energy: +156 kJ/mol

reactant: CC(C(=O)O)[Si](C)(C)C
product: C=[Si](C)C.CCC(=O)O
barrier: 378 kJ/mol
reaction energy: +225 kJ/mol

reactant: C#CCC(CC#N)C(=O)O
product: C=C=CO/C(O)=C/CC#N
barrier: 258 kJ/mol
reaction energy: +163 kJ/mol

reactant: C#CCC(CC#N)C(=O)O
product: C=C1CC(CC#N)C(=O)O1
barrier: 258 kJ/mol
reaction energy: -97 kJ/mol

reactant: C#CCC(CC#N)C(=O)O
product: C#CCC1CC(=N)OC1=O
barrier: 261 kJ/mol
reaction energy: +6 kJ/mol